Computed reactions, easiest found (electronic energies, gas phase; products apart; from a machine-learned potential)

CNCC(S)C(=O)C(=O)O
→ CNC[C@@H](S)[C@@]1(O)OC1=O: barrier 36.2 ± 0.7 kcal/mol, ΔE 24.9 ± 0.7 kcal/mol
→ CNC[C@@H]1S[C@@]1(O)C(=O)O: barrier 42.4 ± 0.7 kcal/mol, ΔE 3.3 ± 0.7 kcal/mol
→ CNCC1SC(O)(O)C1=O: barrier 42.7 ± 0.7 kcal/mol, ΔE 17.3 ± 0.7 kcal/mol
→ CNC.O=C(O)C(=O)C=S: barrier 72.8 ± 0.7 kcal/mol, ΔE 30.1 ± 0.7 kcal/mol
→ CNCC(S)C=O.O=C=O: barrier 75.2 ± 0.7 kcal/mol, ΔE -8.9 ± 0.7 kcal/mol
→ CNCC=S.O=CC(=O)O: barrier 76.3 ± 2.1 kcal/mol, ΔE 29.5 ± 0.7 kcal/mol